Addition, calculated (gas phase, electronic energies; relative to separate molecules; machine-learned potential, ±0.04 eV)

(reaction energy; eV)
C=CC=C.N=C=NCC=O → C/C=C/CN(C#N)CC=O: -0.91
Cl.N=C=NCCN → N=C(Cl)NCCN: -0.78
N=CSC1CC1.O=c1[nH]c(P)cs1 → N[C@H](SC1CC1)[C@@H]1SC(=O)NC1=P: -0.76
CC(=O)O.N=C=NCC(N)=O → C=C(O)O/C(N)=N\CC(N)=O: 0.42
COC(=O)C1=CC(=O)NC1=O.F → COC(=O)C1=CC(O)(F)NC1=O: 0.09
B.Cc1ccc(CN=C=N)cc1 → B[C@@]1(CN=C=N)C=C[C@H](C)C=C1: 0.09